Computed reactions, easiest found (gas phase, electronic energies; products apart; closed-shell steps only; machine-learned potential)

reactant: CC/C(=C(\C)N)C(C)C
product: C.C/C=C(\CC)C(C)=N
reaction energy: +11.3 ± 0.6 kcal/mol
barrier: 64.6 ± 0.6 kcal/mol

reactant: CC/C(=C(\C)N)C(C)C
product: C.C/C=C(/CC)C(C)=N
reaction energy: +13.5 ± 0.6 kcal/mol
barrier: 69.8 ± 0.6 kcal/mol

reactant: CC/C(=C(\C)N)C(C)C
product: CCC(C(C)=N)C(C)C
reaction energy: -4.3 ± 0.6 kcal/mol
barrier: 75.5 ± 0.6 kcal/mol

reactant: CC/C(=C(\C)N)C(C)C
product: C.CCC(=C=N)C(C)C
reaction energy: +24.0 ± 0.6 kcal/mol
barrier: 103.3 ± 2.1 kcal/mol

* * *

reactant: C=NN1C=C1
product: C1=CN=NC1
reaction energy: -71.5 ± 0.4 kcal/mol
barrier: 20.1 ± 0.4 kcal/mol

reactant: C=NN1C=C1
product: C#N.C1=NC1
reaction energy: -40.4 ± 0.4 kcal/mol
barrier: 20.9 ± 0.4 kcal/mol

reactant: C=NN1C=C1
product: C#CNN=C
reaction energy: -31.6 ± 0.3 kcal/mol
barrier: 40.5 ± 0.4 kcal/mol

* * *

reactant: CCN1OCNC=C1CO
product: C=O.CC/N=C(/C=N)CO
reaction energy: -10.8 ± 0.7 kcal/mol
barrier: 16.0 ± 0.7 kcal/mol

reactant: CCN1OCNC=C1CO
product: CC[N+]1=C(C[O-])CNCO1
reaction energy: +39.5 ± 0.7 kcal/mol
barrier: 48.7 ± 0.8 kcal/mol

reactant: CCN1OCNC=C1CO
product: C=N/C=C(/CO)N(O)CC
reaction energy: +9.3 ± 0.7 kcal/mol
barrier: 50.5 ± 0.7 kcal/mol

reactant: CCN1OCNC=C1CO
product: C=[NH+]/C=C(/CO)N([O-])CC
reaction energy: +16.4 ± 0.7 kcal/mol
barrier: 53.1 ± 0.7 kcal/mol

reactant: CCN1OCNC=C1CO
product: C=C.OCC1=NOCNC1
reaction energy: +15.0 ± 0.7 kcal/mol
barrier: 57.5 ± 0.7 kcal/mol